Calculated reactions, lowest barriers found (gas phase, no zero-point energy; reactants and products apart; closed-shell steps only)

Start: O=C(CC(=O)C1CO1)B(O)O
* O=C(C[C@]1(O)OB1O)[C@@H]1CO1, barrier 47.3 ± 0.8 kcal/mol; energy change 38.6 ± 0.8 kcal/mol
* O=CCC(=O)CC(=O)B(O)O, barrier 61.7 ± 2.1 kcal/mol; energy change -21.5 ± 0.8 kcal/mol

---

Start: C=NC(S)CO.O=C(Cl)c1nnco1
* C=N[C@H](CO)S[C@@](O)(Cl)c1nnco1, barrier 43.9 ± 1.0 kcal/mol; energy change -8.8 ± 1.0 kcal/mol  (addition)
* C=N[C@H](CO)S[C@](O)(Cl)c1nnco1, barrier 43.9 ± 1.0 kcal/mol; energy change -7.7 ± 1.0 kcal/mol  (addition)
* OC/C(S)=N\CC(O)(Cl)c1nnco1, barrier 46.2 ± 1.0 kcal/mol; energy change -19.2 ± 1.0 kcal/mol  (addition)

---

Start: O=C(CC(=O)c1cccs1)c1ccco1
* O=C1C=C(c2cccs2)O[C@H]2C=CO[C@@H]12, barrier 93.8 ± 1.1 kcal/mol; energy change 17.4 ± 1.1 kcal/mol

---

Start: C=C1CC1PC.CNPC(C)=O
* C=C(O[C@]1(C)C[C@H]1PC)PNC, barrier 39.5 ± 0.8 kcal/mol; energy change -15.2 ± 0.8 kcal/mol  (addition)
* C=C1C[C@H]1P(C)O[C@@H](C)PNC, barrier 54.5 ± 0.8 kcal/mol; energy change -21.0 ± 0.9 kcal/mol  (addition)

---

Start: O=CCC(=O)c1ccc(C(F)(F)F)cc1
* O=C1C[C@H]2O[C@@H]3C=C(C(F)(F)F)[C@H]2C=C13, barrier 86.4 ± 1.1 kcal/mol; energy change 77.2 ± 1.1 kcal/mol

---

Start: C#CCC(=O)CC=O
* O=C1C=C=CC(O)C1, barrier 50.5 ± 0.3 kcal/mol; energy change 13.0 ± 0.3 kcal/mol
* C#C/C=C1\CC(O)O1, barrier 55.2 ± 0.3 kcal/mol; energy change 16.6 ± 0.3 kcal/mol
* O=C1C=C=COCC1, barrier 56.5 ± 0.5 kcal/mol; energy change 9.8 ± 0.3 kcal/mol
* C=C=C.O=C=CC=O, barrier 58.0 ± 0.3 kcal/mol; energy change 20.2 ± 0.3 kcal/mol
* C#CC/C(O)=C\C=O, barrier 60.1 ± 0.3 kcal/mol; energy change 3.3 ± 0.3 kcal/mol  ([1,3] hydrogen shift)
* C#CC/C(O)=C/C=O, barrier 60.8 ± 0.3 kcal/mol; energy change -4.7 ± 0.3 kcal/mol  ([1,3] hydrogen shift)
* C#CCC(=O)/C=C/O, barrier 61.2 ± 0.3 kcal/mol; energy change 3.1 ± 0.3 kcal/mol  ([1,3] hydrogen shift)
* C#C/C=C(/O)CC=O, barrier 64.4 ± 0.3 kcal/mol; energy change 3.8 ± 0.3 kcal/mol  ([1,3] hydrogen shift)
* C=C1CC(=O)CC1=O, barrier 69.6 ± 0.4 kcal/mol; energy change -36.8 ± 0.3 kcal/mol

---

Start: O=CCC(=O)Oc1ccccc1
* O=C1C=CC=CC1.O=C=CC=O, barrier 59.2 ± 0.5 kcal/mol; energy change 45.1 ± 0.5 kcal/mol
* O=C(/C=C/O)Oc1ccccc1, barrier 61.8 ± 0.5 kcal/mol; energy change 2.4 ± 0.5 kcal/mol  ([1,3] hydrogen shift)
* O=C=CC=O.Oc1ccccc1, barrier 66.8 ± 0.5 kcal/mol; energy change 26.3 ± 0.5 kcal/mol
* O=C1C[C@H]2O[C@@H]3C=C[C@H]2C=C3O1, barrier 69.1 ± 0.5 kcal/mol; energy change 57.1 ± 0.5 kcal/mol
* O=CCC(=O)O.c1ccccc#1, barrier 76.4 ± 0.5 kcal/mol; energy change 74.7 ± 0.5 kcal/mol
* O=CCC(=O)C1C=CC=CC1=O, barrier 78.5 ± 2.1 kcal/mol; energy change 23.9 ± 0.5 kcal/mol  ([1,3] shift of a group)
* O=C1CC(=O)C2C=CCC(=C2)O1, barrier 81.3 ± 0.5 kcal/mol; energy change 40.7 ± 0.5 kcal/mol

---

Start: CC(=O)OC1(N)CC1
* CC(=O)O.N=C1CC1, barrier 34.6 ± 0.6 kcal/mol; energy change 26.9 ± 0.6 kcal/mol  (loss of acetic acid)
* CC(=O)O.NC1=CC1, barrier 49.6 ± 0.6 kcal/mol; energy change 39.9 ± 0.6 kcal/mol  (loss of acetic acid)
* CC(=O)CCC(N)=O, barrier 51.5 ± 0.6 kcal/mol; energy change -26.6 ± 0.6 kcal/mol
* C=C(O)OC1(N)CC1, barrier 81.6 ± 0.6 kcal/mol; energy change 25.7 ± 0.6 kcal/mol  ([1,3] hydrogen shift)
* C=C=O.NC1(O)CC1, barrier 82.5 ± 0.6 kcal/mol; energy change 40.1 ± 0.6 kcal/mol  (loss of ketene)